Isomers, calculated energies in kcal/mol (electronic energies, gas phase; best shapes found; ±0.4 kcal/mol)

| isomer | energy |
|---|---|
| FC1CCCC1 | 0.0 |
| C[C@H]1CC[C@@H]1F | 17.6 |
| C[C@H]1CC[C@H]1F | 18.6 |
| C=CCCCF | 18.8 |
| FCC1CCC1 | 22.6 |
| C[C@H]1C[C@@H]1CF | 22.9 |